Addition, calculated (gas phase, no zero-point energy; relative to separate molecules; closed-shell steps only; machine-learned potential)

(reaction energy, barrier; kJ/mol)
- C=P.N/C=C/C=O → N=CC(C=O)CP: -67 ± 2, 74 ± 2
- O=C/C=C/CF.O=[O+][O-] → O=C(/C=C/CF)OOO: -267 ± 3, 79 ± 9
- C/C=C/C=O.CO → COC(C)/C=C\O: -33 ± 1, 92 ± 1
- C=CN(C)C.O=C/C=C/CCO → C[C@@H]([C@@H](C=O)/C=C/CO)N(C)C: -63 ± 4, 119 ± 4
- C1=CCC=C1.O=C/C=C\C(F)F → O=CCC(C(F)F)C1C=CC=C1: -112 ± 4, 120 ± 4
- CC(=O)CCN.CNC → CN(C)C(C)(O)CCN: -36 ± 3, 136 ± 3
- C=COC.NCC=O → COC(C)O/C=C\N: -63 ± 2, 148 ± 3
- C=COC.CC#CCN → C=C=C(CN)C(C)OC: -91 ± 3, 170 ± 3
- Cl.O=C/C=C/c1ccncc1 → O=CC(Cl)/C=C1/C=CN=CC1: 74 ± 3, 178 ± 3
- O=C/C=C\Cl.c1ccoc1 → O=C/C=C(\Cl)C1C=CCO1: -29 ± 3, 201 ± 3
- O=C/C=C\Br.O=CO → O=C(O)C(Br)/C=C\O: -95 ± 2, 203 ± 2
- C=C/C=C\C=O.CO → C=CC/C=C\OCO: -38 ± 1, 220 ± 2
- C=C/C=C\OC.NC(=O)/C=C/C=O → CO/C=C\C(C)OC=C=CC(N)=O: 39 ± 4, 229 ± 4
- NCc1cccs1.c1ccoc1 → NC[C@@H]1C=C[C@@H](c2ccoc2)S1: -21 ± 4, 259 ± 4
- O=C/C=C/F.c1ccncc1 → FC/C=C\Oc1ccncc1: -30 ± 3, 260 ± 3